Calculated reactions, lowest barriers found (gas phase, no zero-point energy; reactants and products apart; closed-shell steps only; machine-learned potential)

Start: C[C@H]1COC(C)(C)[C@@H]1P

| product | barrier (eV) | reaction energy (eV) |
|---|---|---|
| C=C(C)[C@H](P)[C@@H](C)CO | 2.80 ± 0.03 | +0.70 ± 0.03 |
| CC(C)=C(P)C(C)CO | 3.41 ± 0.03 | +0.64 ± 0.03 |
| CC(C)[C@H](P)[C@@H](C)C=O | 3.82 ± 0.09 | +0.27 ± 0.03 |
| C=C(C)C(P)C(C)(C)O | 3.83 ± 0.03 | +0.45 ± 0.03 |
| CCCOC(C)(C)C=P | 3.89 ± 0.09 | +0.85 ± 0.03 |
| C=C(C)OCC(C)CP | 4.19 ± 0.09 | +0.68 ± 0.03 |
| C.CC1=C(P)C(C)CO1 | 4.44 ± 0.03 | +0.68 ± 0.03 |

---

Start: C=N[C@]1(N)NC[C@@H]([SiH2]C)C1=O

| product | barrier (eV) | reaction energy (eV) |
|---|---|---|
| C=N.C[SiH2]C1=C([O-])C(N)=[NH+]C1 | 2.14 ± 0.03 | +0.80 ± 0.03 |
| C=N.C[SiH2]C1CN=C(N)C1=O | 2.54 ± 0.03 | +0.17 ± 0.03 |
| C=NC1(N)NCC([SiH2]C)=C1O | 3.12 ± 0.03 | +0.19 ± 0.03 |

---

Start: CC1(C=C=O)CC=C1S

| product | barrier (eV) | reaction energy (eV) |
|---|---|---|
| C=C/C(S)=C(\C)C=C=O | 1.36 ± 0.03 | -0.41 ± 0.03 |
| CC12CC=C1SC(=O)C2 | 1.58 ± 0.03 | -0.90 ± 0.03 |
| C=C/C(S)=C(/C)C=C=O | 1.58 ± 0.03 | -0.39 ± 0.03 |
| C/C(=C\C=O)CC=C=S | 1.75 ± 0.03 | -0.20 ± 0.03 |
| C[C@]12C=C[C@@]1(S)[C@H]2C=O | 2.30 ± 0.03 | +0.93 ± 0.03 |
| C#COC1CC(C)=C1S | 2.61 ± 0.03 | +1.61 ± 0.03 |
| C[C@]12C=C[C@@]1(S)C(=O)C2 | 3.20 ± 0.03 | +0.04 ± 0.03 |

---

Start: C/C(=C\[C@H](N)Cl)[C@@H]1CN1

| product | barrier (eV) | reaction energy (eV) |
|---|---|---|
| C/C(=C\C=N)C1CN1.Cl | 0.78 ± 0.03 | +0.61 ± 0.03 |
| C=[NH+][CH-]/C(C)=C/C(N)Cl | 1.62 ± 0.03 | +0.61 ± 0.03 |

---

Start: C=C=CC1(F)CC1

| product | barrier (eV) | reaction energy (eV) |
|---|---|---|
| C=C1C=C(F)CC1 | 2.16 ± 0.09 | -1.80 ± 0.02 |
| C=C/C=C(/F)C=C | 2.35 ± 0.09 | -1.12 ± 0.02 |
| C#C/C=C(/F)CC | 2.35 ± 0.09 | -0.54 ± 0.02 |
| C#CC=C1CC1.F | 3.08 ± 0.02 | +0.92 ± 0.02 |
| C=C=CC1=CC1.F | 3.20 ± 0.02 | +1.45 ± 0.02 |
| C#C/C=C(\F)CC | 3.24 ± 0.02 | -0.51 ± 0.02 |
| C=C=C=C1CC1.F | 3.34 ± 0.02 | +1.25 ± 0.02 |

---

Start: C=C(C)O/C(C)=N\O

| product | barrier (eV) | reaction energy (eV) |
|---|---|---|
| CC1=NOC(C)(C)O1 | 1.66 ± 0.02 | -1.05 ± 0.02 |
| CC1(C)OC1(C)N=O | 2.23 ± 0.02 | +0.81 ± 0.02 |
| C#CC.CC(=O)NO | 2.75 ± 0.03 | +0.89 ± 0.02 |
| C=C=C.CC(=O)NO | 2.83 ± 0.02 | +0.95 ± 0.02 |
| C=C=NO.CC(C)=O | 2.84 ± 0.03 | +1.04 ± 0.02 |
| C=C(C)OC(=C)NO | 2.94 ± 0.02 | +0.72 ± 0.02 |

---

Start: CC(=O)C1(Cl)CC1=N

| product | barrier (eV) | reaction energy (eV) |
|---|---|---|
| C/C([O-])=C(\Cl)CC#[NH+] | 1.08 ± 0.02 | +1.01 ± 0.09 |
| C=C(Cl)C(C)=O.[C-]#[NH+] | 1.93 ± 0.02 | +0.23 ± 0.02 |
| N[C@]12CC(=O)[C@@]1(Cl)C2 | 2.45 ± 0.02 | -0.20 ± 0.02 |
| CC(=O)C(Cl)CC#N | 2.54 ± 0.02 | -1.64 ± 0.02 |
| CC(=O)C(C)(Cl)C#N | 3.44 ± 0.03 | -1.50 ± 0.02 |

---

Start: C1=CC12CN2.C=C1CSC1N

| product | barrier (eV) | reaction energy (eV) |
|---|---|---|
| NC1=C(C[C@H]2C[C@@]23CN3)CS1 | 1.19 ± 0.03 | -2.24 ± 0.03 |